Calculated relative energies of isomers, kcal/mol (gas phase, electronic energies; best shapes found; ±0.6 kcal/mol)

C=Nc1cc(C)[nH]n1 < C=Nc1ccn(C)n1 < C=NC1=NN=C(C)C1 < C=NC1=NN=CC1C < C=NC1=CC(C)N=N1 < C=NC1=NN2CC2C1
0.0, 5.7, 17.9, 22.7, 26.8, 41.1

---

S=C1CN=C[C@H]2C[C@@H]12 < C=N/C=C\CC=C=S < C1N=C2[C@H]3C[C@H]3[C@H]2S1 < C=N[C@@H]1C(=S)[C@@H]2C[C@H]12 < C/N=C\C(=S)C1C=C1
0.0, 21.7, 22.5, 28.4, 52.2

---

C/N=C/C(=O)OC(=O)O < C=NCC(=O)OC(=O)O < CN1CC(=O)OC(=O)O1 < CN1C=C(O)OC(=O)O1 < CN(C=C=O)OC(=O)O
0.0, 1.6, 28.2, 49.5, 50.5

---

NC1=NCSS1 < C=NC(=S)SN < NSC1=NCS1 < NSC1=[NH+][CH-]S1
0.0, 28.0, 32.2, 58.4

---

N#CCCCO[SiH3] < [SiH3]/N=C1/CCCO1 < C=CC/C(O)=N/[SiH3] < O=CCC/C=N/[SiH3] < OCCC=C=N[SiH3]
0.0, 7.0, 17.8, 21.3, 35.5

---

P=CC(Br)C=C=NP < C#CN(P)P/C=C\Br < C=[C-][N+](=P)P/C=C\Br
0.0, 10.2, 29.7

---

C=C=C1CPCCC1CC < C=CC(=C)C(CC)CC=P < CC#CCPCC/C=C/C
0.0, 12.6, 19.1

---

CC(C=S)CCSS < CCC(C=S)CSS < C[C@@H]1[C@H](S)[C@@H]1CSS
0.0, 0.8, 8.2

---

C/N=C(/F)CCl < C=NC(F)CCl < CN1CC1(F)Cl < C=C(F)N(C)Cl
0.0, 2.0, 20.6, 31.0

---

C1=NCC2CNN=C2C1 < CC1=CN=CC/C1=N\N < CC1=C(N=N)CC=NC1 < C=C1CN=CC/C1=N/N < CC12CN=CCC1=NN2 < CC12CN1CC=C2N=N
0.0, 2.6, 11.3, 13.4, 25.2, 36.9